Calculated start, saddle point and product (gas phase, electronic energies; ±1.4 kcal/mol)

C=COC(=C)C1CC=N1 → C=COC1=CCC=NC1 ([1,3] shift of a group)

Reactant (Å):
C 1.936 -3.045 -0.102
C 1.705 -1.761 -0.334
O 0.849 -1.039 0.454
C 0.068 -0.100 -0.167
C -0.137 -0.032 -1.484
C -0.568 0.804 0.839
C -0.727 2.316 0.505
C -2.174 1.964 0.668
N -2.070 0.705 0.915
H 2.677 -3.567 -0.687
H 1.405 -3.576 0.673
H 2.204 -1.187 -1.107
H -0.782 0.740 -1.873
H 0.279 -0.746 -2.176
H -0.128 0.612 1.815
H -0.305 3.009 1.231
H -0.417 2.601 -0.498
H -3.100 2.530 0.621

Transition state (Å), 39.0 kcal/mol above it:
C 2.247 -2.991 -0.060
C 1.785 -1.778 -0.343
O 0.749 -1.231 0.357
C 0.144 -0.111 -0.178
C -0.034 0.018 -1.532
C -0.292 0.794 0.791
C -0.955 2.109 0.480
C -2.415 1.943 0.758
N -2.823 0.815 1.143
H 3.108 -3.361 -0.593
H 1.792 -3.605 0.702
H 2.221 -1.138 -1.098
H -0.525 0.886 -1.935
H 0.264 -0.763 -2.214
H -0.093 0.549 1.823
H -0.540 2.903 1.105
H -0.799 2.417 -0.554
H -3.123 2.769 0.640

Product (Å), at -26.4 kcal/mol:
C 2.013 -2.923 -0.366
C 1.531 -1.688 -0.440
O 0.917 -1.092 0.629
C 0.101 -0.018 0.329
C -1.043 -0.301 -0.592
C 0.297 1.151 0.923
C -0.649 2.283 0.688
C -1.732 1.930 -0.291
N -1.934 0.815 -0.867
H 2.540 -3.335 -1.210
H 1.899 -3.517 0.529
H 1.637 -1.065 -1.320
H -0.680 -0.673 -1.552
H -1.644 -1.114 -0.175
H 1.133 1.277 1.597
H -1.120 2.603 1.623
H -0.121 3.166 0.316
H -2.434 2.725 -0.531

Changing bonds at start, saddle and product (Å; atoms numbered as listed): C6–N9 1.51, 2.55, 2.88; C5–N9 3.17, 3.95, 1.45


N#CSC1=C=NC=C1 → N#CC1=NC=CC1=S ([1,3] shift of a group)

Reactant (Å):
N -0.259 0.138 -3.740
C -0.667 0.507 -2.718
S -1.300 1.107 -1.260
C -0.225 0.332 -0.148
C -0.547 -0.270 1.063
C 0.691 -0.627 1.692
N 1.773 -0.242 0.936
C 1.172 0.567 0.146
H -1.533 -0.387 1.483
H 0.838 -0.991 2.696

Transition state (Å), 17.0 kcal/mol above it:
N 0.649 0.510 -3.300
C 0.067 0.629 -2.279
S -1.471 0.824 -1.443
C -0.669 0.354 -0.015
C -0.762 -0.181 1.252
C 0.553 -0.642 1.493
N 1.448 -0.496 0.407
C 0.752 0.275 -0.354
H -1.595 -0.245 1.928
H 0.971 -0.890 2.458

Product (Å), at -69.8 kcal/mol:
N 1.445 0.619 -3.001
C 1.067 0.372 -1.935
S -2.054 0.912 -1.144
C -0.870 0.314 -0.221
C -0.879 -0.135 1.164
C 0.376 -0.546 1.437
N 1.268 -0.412 0.319
C 0.556 0.082 -0.633
H -1.738 -0.128 1.809
H 0.770 -0.945 2.355

Bond lengths, start to saddle to product (Å; atoms in order): C2–S3 1.70, 1.76, 3.26; C2–C8 3.40, 2.07, 1.43


NC1(Cl)C=C=C(F)NC1 → [Cl-].[NH2+]=C1C=C=C(F)NC1 (dissociation)

Reactant (Å):
N -1.632 -0.292 1.338
C -0.369 -0.228 0.694
Cl 1.010 0.052 1.898
C -0.099 -1.471 -0.129
C 0.892 -1.412 -1.025
C 1.509 -0.210 -1.212
F 2.789 -0.082 -1.527
N 0.847 0.944 -1.101
C -0.351 0.958 -0.276
H -1.783 0.502 1.944
H -1.704 -1.131 1.896
H -0.832 -2.268 -0.066
H 1.201 1.791 -1.510
H -0.378 1.896 0.278
H -1.247 0.871 -0.893

Transition state (Å), 20.2 kcal/mol above it:
N -1.400 -0.311 1.465
C -0.659 -0.355 0.399
Cl 1.145 1.110 2.100
C -0.288 -1.576 -0.279
C 0.760 -1.545 -1.141
C 1.409 -0.304 -1.205
F 2.700 -0.239 -1.405
N 0.800 0.853 -1.123
C -0.438 0.913 -0.370
H -1.349 0.542 2.016
H -1.585 -1.167 1.964
H -0.896 -2.459 -0.113
H 1.332 1.703 -1.239
H -0.389 1.766 0.300
H -1.288 0.987 -1.059

Product (Å), at +7.9 kcal/mol:
N -1.044 -0.399 1.583
C -0.461 -0.451 0.440
Cl -1.026 2.249 2.580
C -0.258 -1.658 -0.352
C 0.712 -1.653 -1.292
C 1.432 -0.482 -1.447
F 2.681 -0.490 -1.869
N 0.926 0.713 -1.223
C -0.124 0.860 -0.223
H -1.139 0.605 2.099
H -1.340 -1.267 2.009
H -0.965 -2.471 -0.226
H 1.349 1.542 -1.610
H 0.157 1.602 0.530
H -1.045 1.220 -0.691

Changing bonds at start, saddle and product (Å; atoms numbered as listed): C2–Cl3 1.85, 2.88, 3.49